Computed reactions, easiest found (gas phase, no zero-point energy; from a machine-learned potential, ±0.8 kcal/mol)

Reactions of CS(=O)C(=O)CC(=O)S(C)(=O)=O

| product | barrier (kcal/mol) | reaction energy (kcal/mol) |
|---|---|---|
| C=S1(=O)OC(O)(S(C)=O)CC1=O | 54.4 | 46.3 |
| C=S(=O)(O)C(=O)CC(=O)S(C)=O | 64.8 | 41.7 |